Computed activation energies (electronic energies, gas phase; closed-shell steps only; from a machine-learned potential)

{
 "reactant": "CN(C)CNC(=O)[C@@H](N)[C@H]1CO1",
 "reactions_kj_mol": [
  {
   "product": "CN(C)CNC(=O)C(N)CC=O",
   "barrier": 257,
   "error": 9
  },
  {
   "product": "CC(=O)C(N)C(=O)NCN(C)C",
   "barrier": 258,
   "error": 9
  }
 ]
}

---

{
 "reactant": "NCC(=O)NCCF",
 "reactions_kj_mol": [
  {
   "product": "N/C=C(/O)NCCF",
   "barrier": 281,
   "error": 2,
   "type": "[1,3] hydrogen shift"
  },
  {
   "product": "C=CNC(=O)CN.F",
   "barrier": 284,
   "error": 2,
   "type": "loss of hydrogen fluoride"
  },
  {
   "product": "OC1(NCCF)CN1",
   "barrier": 292,
   "error": 2
  },
  {
   "product": "CN.O=C=NCCF",
   "barrier": 380,
   "error": 2,
   "type": "loss of methylamine"
  },
  {
   "product": "C=NC(=O)CN.CF",
   "barrier": 399,
   "error": 9,
   "type": "loss of fluoromethane"
  },
  {
   "product": "CC(F)NC(=O)CN",
   "barrier": 449,
   "error": 2
  }
 ]
}

---

{
 "reactant": "CSCNC(=O)C(N)F",
 "reactions_kj_mol": [
  {
   "product": "CSCNC(=O)C=N.F",
   "barrier": 187,
   "error": 3,
   "type": "loss of hydrogen fluoride"
  },
  {
   "product": "CSC/N=C(/O)C(N)F",
   "barrier": 214,
   "error": 3,
   "type": "[1,3] hydrogen shift"
  },
  {
   "product": "C=NC(=O)C(N)F.CS",
   "barrier": 237,
   "error": 3,
   "type": "loss of methanethiol"
  },
  {
   "product": "CSCN/C(O)=C(/N)F",
   "barrier": 296,
   "error": 3,
   "type": "[1,3] hydrogen shift"
  }
 ]
}

---

{
 "reactant": "C=CC(N)C(=O)NCC=O",
 "reactions_kj_mol": [
  {
   "product": "C/C=C/N.O=C=NCC=O",
   "barrier": 239,
   "error": 3
  },
  {
   "product": "C/C=C\\N.O=C=NCC=O",
   "barrier": 257,
   "error": 3
  },
  {
   "product": "NC1CCN(CC=O)C1=O",
   "barrier": 349,
   "error": 3
  },
  {
   "product": "NC1CCO/C1=N\\CC=O",
   "barrier": 355,
   "error": 9
  },
  {
   "product": "C=CCN.O=C=NCC=O",
   "barrier": 425,
   "error": 3
  }
 ]
}

---

{
 "reactant": "NC(C=O)C(=O)NCc1ccncc1",
 "reactions_kj_mol": [
  {
   "product": "NC(C=O)/C(O)=N\\Cc1ccncc1",
   "barrier": 229,
   "error": 4,
   "type": "[1,3] hydrogen shift"
  },
  {
   "product": "C=NC(=O)C(N)C=O.c1ccncc1",
   "barrier": 449,
   "error": 4
  }
 ]
}

---

{
 "reactant": "COC(=O)CNC(=O)C(N)P(C)C",
 "reactions_kj_mol": [
  {
   "product": "CO.CP(C)C(N)C(=O)NC=C=O",
   "barrier": 329,
   "error": 4,
   "type": "loss of methanol"
  },
  {
   "product": "COC(=O)CN=C=O.CP(C)CN",
   "barrier": 414,
   "error": 4
  }
 ]
}

---

{
 "reactant": "CNC(=O)C(N)CCO",
 "reactions_kj_mol": [
  {
   "product": "CN.NC1CCOC1=O",
   "barrier": 195,
   "error": 3,
   "type": "loss of methylamine"
  },
  {
   "product": "C=CC(N)C(=O)NC.O",
   "barrier": 304,
   "error": 3,
   "type": "loss of water"
  },
  {
   "product": "CN=C=O.NCCCO",
   "barrier": 367,
   "error": 3
  },
  {
   "product": "CCO.CNC(=O)C=N",
   "barrier": 459,
   "error": 3,
   "type": "loss of ethanol"
  }
 ]
}

---

{
 "reactant": "COC(N)C(=O)NCN",
 "reactions_kj_mol": [
  {
   "product": "COC(N)/C(O)=N/CN",
   "barrier": 211,
   "error": 3
  },
  {
   "product": "CO.N=CC(=O)NCN",
   "barrier": 247,
   "error": 3,
   "type": "loss of methanol"
  },
  {
   "product": "C=N.COC(N)C(N)=O",
   "barrier": 265,
   "error": 3
  },
  {
   "product": "C=O.N/C=C(/O)NCN",
   "barrier": 283,
   "error": 3,
   "type": "loss of formaldehyde"
  },
  {
   "product": "COC(N)C1(O)NCN1",
   "barrier": 304,
   "error": 3
  },
  {
   "product": "CO/C(N)=C(\\O)NCN",
   "barrier": 306,
   "error": 3,
   "type": "[1,3] hydrogen shift"
  }
 ]
}

---

{
 "reactant": "CCNC(=O)C(N)Br",
 "reactions_kj_mol": [
  {
   "product": "Br.CCNC(=O)C=N",
   "barrier": 144,
   "error": 2,
   "type": "loss of hydrogen bromide"
  },
  {
   "product": "CC/N=C(/O)C(N)Br",
   "barrier": 214,
   "error": 2,
   "type": "[1,3] hydrogen shift"
  },
  {
   "product": "C=C.N=C(O)C(N)Br",
   "barrier": 280,
   "error": 2,
   "type": "loss of ethylene"
  },
  {
   "product": "CCN/C(O)=C(\\N)Br",
   "barrier": 282,
   "error": 2,
   "type": "[1,3] hydrogen shift"
  },
  {
   "product": "CCN=C=O.NCBr",
   "barrier": 369,
   "error": 2
  }
 ]
}

---

{
 "reactant": "CN(C)CNC(=O)C(N)F",
 "reactions_kj_mol": [
  {
   "product": "C[NH+](C)C/N=C(\\[O-])C(N)F",
   "barrier": 174,
   "error": 3,
   "type": "[1,3] hydrogen shift"
  },
  {
   "product": "CN(C)CNC(=O)C=N.F",
   "barrier": 182,
   "error": 3,
   "type": "loss of hydrogen fluoride"
  },
  {
   "product": "CN1CN[C@@](O)([C@H](N)F)C1",
   "barrier": 367,
   "error": 3
  },
  {
   "product": "CN(C)/C=N\\C(=O)C(N)F.[H][H]",
   "barrier": 372,
   "error": 3,
   "type": "loss of hydrogen"
  }
 ]
}

---

{
 "reactant": "COCC(N)C(=O)NCC(=O)O",
 "reactions_kj_mol": [
  {
   "product": "COC[C@@H]1N[C@]1(O)NCC(=O)O",
   "barrier": 269,
   "error": 4
  },
  {
   "product": "CNC(=O)C(N)COC.O=C=O",
   "barrier": 326,
   "error": 4,
   "type": "loss of carbon dioxide"
  },
  {
   "product": "N[C@@H]1COC[C@]1(O)NCC(=O)O",
   "barrier": 386,
   "error": 4
  },
  {
   "product": "COC.N=CC(=O)NCC(=O)O",
   "barrier": 486,
   "error": 4
  }
 ]
}

---

{
 "reactant": "NCC(=O)NCc1ccc(C(F)(F)F)cc1",
 "reactions_kj_mol": [
  {
   "product": "C=NC(=O)CN.FC(F)(F)c1ccccc1",
   "barrier": 421,
   "error": 10
  }
 ]
}